Loss of ethane: 10 computed examples (electronic energies, gas phase; closed-shell steps only; machine-learned potential)

(barrier; kcal/mol)
CCC(=C=C=O)NC=O → CC.O=C=C=C=NC=O: 96.0 ± 0.6
CCC(O)(S)CO → CC.OCC(O)=S: 70.8 ± 0.5
CCC(C)C=C=N → C/C=C/C#N.CC: 84.2 ± 0.5
CCC(C)(C)C(C)N=C(C)C → C=C(C)C(C)N=C(C)C.CC: 112.6 ± 0.8
CCC(O)C#C/C=C/N → CC.N/C=C/C#CC=O: 92.6 ± 0.6
CCC/C(=C/O)C(C)CC → C/C=C(\C=O)CCC.CC: 70.5 ± 0.4
CCO/C=C\C=O → CC.O=C=CC=O: 68.1 ± 0.3
CC[C@]1(O)PNC[C@H]1CN → CC.NCC1CNPC1=O: 90.4 ± 0.7
CC/C(S)=C/[SiH2]OC(C)(C)C → CC.CC(C)(C)O[SiH2]C=C=S: 77.8 ± 0.8
CCC(C)(O)C#CCF → CC.CC(=O)C#CCF: 90.8 ± 0.6